Calculated reactions and barriers (electronic energies, gas phase; relative to separate molecules; closed-shell steps only; ±0.6 kcal/mol)

C[OH:3].O=C1C=C([C:1](O)=[O:2])C(=O)O1>>C[O:3][C:1](O)(C1=CC(=O)OC1=O)[OH:2]
broken O3-H4; formed C1-O3, O2-H4
energy change -4.5 kcal/mol, barrier 35.2 kcal/mol

C[OH:3].O=C(O)C1=C[C:1](=[O:2])OC1=O>>C[O:3][C:1]1([OH:2])C=C(C(=O)O)C(=O)O1
broken O3-H4; formed C1-O3, O2-H4
energy change -6.2 kcal/mol, barrier 36.3 kcal/mol

O=C1OC(=O)[CH:1]=C1C(O)=[O:2].O[CH3:3]>>O=C1OC(=O)[CH:1]([CH2:3]O)C1=C(O)[OH:2]
broken C3-H4; formed C1-C3, O2-H4
energy change -21.3 kcal/mol, barrier 56.1 kcal/mol

O=C1OC(=O)[C:2](O)=[CH:1]1.[N+](#[CH:3])[O-:4]>>O=C1OC(=O)[C@:2]2(O)[C@H:1]1[O:4]N=[CH:3]2
formed C1-O4, C2-C3
energy change -29.2 kcal/mol, barrier 18.7 kcal/mol

O=C1C=C([OH:1])C(=O)O1.[N+](#[CH:2])[O-:3]>>O=C1C=C([O:1]/[CH:2]=N\[OH:3])C(=O)O1
broken O1-H4; formed O1-C2, H4-O3
energy change -19.0 kcal/mol, barrier 33.0 kcal/mol

O=C1OC(=[O:1])C=C1[OH:2].[N+](#[CH:3])[O-:4]>>O=C1OC([O:1]/[CH:3]=N/[OH:4])=CC1=[O:2]
broken O2-H5; formed O1-C3, H5-O4
energy change -2.8 kcal/mol, barrier 45.7 kcal/mol

C[C@]1([C@H]([C:2]#[C:1]C)[SH:3])CO1>>C[C@]1([C@@H]2/[C:2](=[CH:1]\C)[S:3]2)CO1
broken S3-H4; formed C1-H4, C2-S3
energy change -8.9 kcal/mol, barrier 58.9 kcal/mol

CC#C[C@H](S)[C@@:1]1([CH3:2])C[O:3]1>>CC#CC(S)[C:1](C[OH:3])=[CH2:2]
broken C1-O3, C2-H4; formed O3-H4
energy change -7.0 kcal/mol, barrier 60.9 kcal/mol

C[C:1]#[C:2][C@H](S)[C@@:3]1(C)C[O:4]1>>C[C:1]1=[C:2]2[C@H](S)[C@@:3]2(C)C[O:4]1
broken C3-O4; formed C1-O4, C2-C3
energy change 7.9 kcal/mol, barrier 61.1 kcal/mol